Easiest computed reactions found for COCC1CO1, by partner (electronic energies, gas phase; reactants and products apart; closed-shell steps only; machine-learned potential)

| partner | products | barrier (kJ/mol) | reaction energy (kJ/mol) |
|---|---|---|---|
| water | COCC(O)CO | 207 ± 1 | -117 ± 1 |
| 1,3-butadiene | C=C[C@@H](C)[C@H](OC)[C@H]1CO1 | 218 ± 9 | -97 ± 2 |
| acetic acid | COCC(CO)OC(C)=O | 202 ± 2 | -115 ± 2 |
| borane | BCOCC1CO1.[H][H] | 89 ± 2 | 18 ± 2 |
| vinyl alcohol | COCC(O)CCC=O | 236 ± 8 | -196 ± 2 |
| nitric acid | COCC1C[O+]1[O-].O=[NH+][O-] | 346 ± 9 | 336 ± 3 |
| hydrogen cyanide | COCC(C#N)CO | 231 ± 2 | -176 ± 2 |
| nitrone | COCC1CON(C)CO1 | 199 ± 3 | -161 ± 3 |